Calculated reactions, lowest barriers found (gas phase, no zero-point energy; ±0.5 kcal/mol)

Reactions of CS[C]C1=C(C)C1
  C=[S+]/[C-]=C1/CC1C   ΔE = 2 kcal/mol   barrier 38 kcal/mol